[R]C(N)C(=O)NCCC#N: computed barriers for 7 substituents R (gas phase, no zero-point energy; products apart; closed-shell steps only; lowest routes found; from a machine-learned potential, ±0.8 kcal/mol)

R = chloromethyl: N#CCCNC(=O)C(N)CCl → N#CCCN=C=O.NCCCl

| R | barrier relative to R = H (kcal/mol) | reaction energy (kcal/mol) |
|---|---|---|
| aminomethyl | +7.5 | +26.9 |
| chloromethyl | +0.4 | +23.5 |
| isopropyl | +1.8 | +23.4 |
| ethynyl | -0.7 | +21.9 |
| methoxymethyl | +1.4 | +25.7 |
| 2-thienyl | -1.6 | +23.1 |
| H | 0.0 | +24.6 |
(R = H: 90.7 kcal/mol)